Computed reactions, easiest found (gas phase, no zero-point energy; reactants and products apart; closed-shell steps only; machine-learned potential)

# NC(=O)SC#COC1=CCO1

| product | barrier (kcal/mol) | reaction energy (kcal/mol) |
|---|---|---|
| C=CC(=O)OC#CSC(N)=O | 24.5 ± 0.8 | -43.6 ± 0.8 |
| N=C=O.S=C=COC1=CCO1 | 40.7 ± 0.8 | 0.3 ± 0.8 |
| N=C=O.SC#COC1=CCO1 | 50.4 ± 0.8 | 18.6 ± 0.8 |
| NC(=O)[S+]=C=C([O-])C1=CCO1 | 51.3 ± 2.2 | -1.6 ± 0.8 |
| N=C(O)SC#COC1=CCO1 | 52.2 ± 0.8 | 14.6 ± 0.8 |

# C#CC(C)C.CBC

| product | barrier (kcal/mol) | reaction energy (kcal/mol) |
|---|---|---|
| CB(C)/C=C/C(C)C | 5.7 ± 0.6 | -49.2 ± 0.6 |
| CB/C(=C\C)C(C)C | 19.4 ± 0.6 | -36.1 ± 0.6 |
| C#CC(C)CB(C)C.[H][H] | 30.6 ± 0.6 | 3.5 ± 0.6 |
| CB/C=C(/C)C(C)C | 46.6 ± 0.6 | -37.2 ± 0.6 |
| CB/C(=C/C)C(C)C | 48.2 ± 0.6 | -37.0 ± 0.6 |

# [S-]C1=P23CN2[S+]13

| product | barrier (kcal/mol) | reaction energy (kcal/mol) |
|---|---|---|
| C=[N+]1P=C([S-])S1 | 30.9 ± 0.4 | 3.0 ± 0.4 |
| C1N=P1.S=C=S | 43.4 ± 2.0 | 2.0 ± 0.4 |

# C/C=N\C=C\[BH2-]Sc1cc[nH+]s1

| product | barrier (kcal/mol) | reaction energy (kcal/mol) |
|---|---|---|
| CC/N=C/C1[BH2-][S+]1C1=C=CNS1 | 70.2 ± 0.9 | 42.8 ± 0.8 |

# C=C(S)/C=N/S.CCC(N)N=O

| product | barrier (kcal/mol) | reaction energy (kcal/mol) |
|---|---|---|
| C=C(S)C(NS)O/N=C(\N)CC | 28.9 ± 0.8 | -35.2 ± 0.8 |
| CCC(N)N(O)CC(=S)/C=N/S | 31.0 ± 0.8 | -21.1 ± 0.8 |

# C#CC(C)C.O=CO

| product | barrier (kcal/mol) | reaction energy (kcal/mol) |
|---|---|---|
| C=C(OC=O)C(C)C | 30.1 ± 0.4 | -26.7 ± 0.3 |
| CC(C)/C=C/OC=O | 36.3 ± 0.3 | -26.2 ± 0.3 |
| CC(C)=C=CC(O)O | 38.0 ± 0.3 | -3.6 ± 0.3 |
| CC(C)=C=COCO | 55.3 ± 0.3 | 8.5 ± 0.3 |